Loss of ketene, calculated reaction energy (gas phase, electronic energies; products apart; closed-shell steps only)

reaction energy in eV
CC(=O)OCC(N)C#N → C=C=O.N#CC(N)CO: 1.66 ± 0.03
C=COC(C)=C=CCC(C)=O → C=C=O.CC#CCCC(C)=O: 0.15 ± 0.02
C=C(OC)OC#N → C=C=O.COC#N: 0.29 ± 0.02
CC(=O)CC(C)(N)C#N → C=C=O.CC(C)(N)C#N: 1.20 ± 0.03
CC(=O)PC(=S)Cl → C=C=O.P=C(S)Cl: 1.30 ± 0.02
CC(=O)OC(C)(N)C#N → C=C=O.CC(N)(O)C#N: 1.65 ± 0.03
C=C(OC)OC#N → C=C=O.CN=C=O: -0.86 ± 0.02
C=C(O)[C@@H](Br)[C@H]1N[C@H]1C → C=C=O.C[C@@H]1N[C@@H]1CBr: 0.73 ± 0.03
CCC(N)(C#N)CC(C)=O → C=C=O.CCC(C)(N)C#N: 1.20 ± 0.03
N#CC(N)(CO)CC=O → C=C=O.N=C=C(N)CO: 2.28 ± 0.03
CC(=O)OCC(N)(C#N)c1ccco1 → C=C=O.N#CC(N)(CO)c1ccco1: 1.65 ± 0.04
C=C(O)CCP → C=C=O.CCP: 0.72 ± 0.02